Isomers by computed energy, kJ/mol (gas phase, electronic energies; best shapes found)

| isomer | energy |
|---|---|
| C=C/C(=C\C(=C)CC)CC | 0 |
| C=C(CC)C1CC=C1CC | 36 ± 2 |
| CCC1=C[C@H]2C[C@@H]1[C@@H]2CC | 42 ± 2 |
| CC[C@]12C[C@@H]3C[C@H]1[C@@]32CC | 86 ± 2 |

| isomer | energy |
|---|---|
| CC(=O)/C=C(\[O-])Cc1ccco1 | 0 |
| CC(=O)C/C([O-])=C\c1ccco1 | 32 ± 2 |
| CC(=O)[C@H]1C(=O)CC2=C[CH-][C@@H]1O2 | 225 ± 2 |
| CC(=O)[C@H]1C(=O)C[C-]2OC=C[C@@H]21 | 229 ± 2 |

| isomer | energy |
|---|---|
| O=CCSC(=O)O | 0 |
| O=C(O)OCC=S | 33 ± 2 |
| O=C(O)SC1CO1 | 100 ± 2 |
| OC(=S)OC1CO1 | 161 ± 2 |

| isomer | energy |
|---|---|
| C=C=C1SSC(=C)C1C | 0 |
| C#C[C@H]1SSC(=C)[C@H]1C | 9 ± 3 |
| C#C/C(S)=C(\C)C(C)=S | 58 ± 3 |
| C#CC(=S)C(C)C(C)=S | 62 ± 3 |
| C#C[C@]1(S)SC(=C)[C@@H]1C | 80 ± 3 |
| C[C@H]1C2=C=C[C@@]1(C)SS2 | 196 ± 3 |

| isomer | energy |
|---|---|
| CNC(C)(Cl)NOC=O | 0 |
| CN1OCONC1(C)Cl | 189 ± 3 |
| C[NH+]1O[CH-]ONC1(C)Cl | 489 ± 3 |

| isomer | energy |
|---|---|
| C=CN(C)C(=O)CCF | 0 |
| C=CN(C)CCC(=O)F | 12 ± 3 |
| C/C=[N+](C)\C([O-])=C\CF | 145 ± 3 |

| isomer | energy |
|---|---|
| OC1(F)CCCC1 | 0 |
| CC1(F)CCOC1 | 60 ± 2 |
| OCC1(F)CCC1 | 108 ± 2 |
| OCC1(CF)CC1 | 139 ± 2 |

| isomer | energy |
|---|---|
| CC1=C(Cl)P(C)CO1 | 0 |
| CC1=C(P(C)Cl)CO1 | 11 ± 2 |
| C=C=C(Cl)P(C)CO | 131 ± 2 |

| isomer | energy |
|---|---|
| C=CC1=C(F)C(=S)CO1 | 0 |
| FC12CC=C1OC=C2S | 141 ± 3 |
| FC12CC=C1OCC2=S | 145 ± 3 |
| FC12CCC1=[O+]C=C2[S-] | 207 ± 9 |

| isomer | energy |
|---|---|
| C=C(CC)/C(N)=C/NO | 0 |
| C=C(CC)/C(N)=C\NO | 11 ± 3 |
| CCC1=C(N)C(NO)C1 | 18 ± 3 |
| CC[C@H]1C[C@H](N[O-])C1=[NH2+] | 174 ± 9 |